Computed reactions, easiest found (gas phase, no zero-point energy; products apart, ions in contact; closed-shell steps only; machine-learned potential)

From CC/C(C)=N/C(Cl)N=O
- C=C(CC)/N=C\N=O.Cl: activation energy 40.9 ± 0.6 kcal/mol; reaction energy 19.9 ± 2.1 kcal/mol


From F[C@@]1(Cl)CN2P[C@H]21
- FC1(Cl)C=[PH]=NC1: activation energy 37.8 ± 2.1 kcal/mol; reaction energy 5.0 ± 0.5 kcal/mol
- FC1(Cl)[CH-][N+](=P)C1: activation energy 44.8 ± 2.1 kcal/mol; reaction energy 7.7 ± 0.5 kcal/mol
- FC1(Cl)CN=C1P: activation energy 49.4 ± 2.1 kcal/mol; reaction energy -3.4 ± 0.5 kcal/mol
- C[C@@](F)(Cl)[C@H]1N=P1: activation energy 52.8 ± 2.1 kcal/mol; reaction energy -13.7 ± 0.5 kcal/mol
- F[C@@]1(Cl)C=N[C@H]1P: activation energy 56.2 ± 0.5 kcal/mol; reaction energy -0.3 ± 0.5 kcal/mol
- FPN1C=C(Cl)C1: activation energy 59.9 ± 0.5 kcal/mol; reaction energy -27.2 ± 0.5 kcal/mol
- Cl.FC1=C2PN2C1: activation energy 64.5 ± 0.5 kcal/mol; reaction energy 56.6 ± 0.5 kcal/mol


From C=N/C=C(/O)ON(S)CF
- C=NC(C(=O)O)N(S)CF: activation energy 9.9 ± 0.7 kcal/mol; reaction energy -57.2 ± 0.7 kcal/mol
- C=N/C=C(\[O-])O.FCN=[SH+]: activation energy 10.0 ± 0.8 kcal/mol; reaction energy -8.3 ± 2.1 kcal/mol
- C=NC=C(O)O.FCN=S: activation energy 40.0 ± 0.7 kcal/mol; reaction energy -10.4 ± 2.1 kcal/mol


From O=C(O)C1=CCCO1
- O=C1OC12CCCO2: activation energy 51.5 ± 0.3 kcal/mol; reaction energy 19.9 ± 0.3 kcal/mol
- C/C=C\C(=O)C(=O)O: activation energy 66.9 ± 0.3 kcal/mol; reaction energy 0.7 ± 0.3 kcal/mol
- OC(O)=C1C=CCO1: activation energy 77.3 ± 0.3 kcal/mol; reaction energy 23.1 ± 0.3 kcal/mol


From C#CC1COOCS1
- C#CC(CO)SC=O: activation energy 40.5 ± 2.1 kcal/mol; reaction energy -60.7 ± 0.6 kcal/mol
- C=C=CCOOC=S: activation energy 51.8 ± 0.6 kcal/mol; reaction energy 6.7 ± 0.6 kcal/mol
- C#C[C@@H]1CO[C@H](O)S1: activation energy 64.9 ± 0.6 kcal/mol; reaction energy -62.0 ± 0.6 kcal/mol


From C=CNC(=N)OC
- CC=N.COC#N: activation energy 50.3 ± 0.5 kcal/mol; reaction energy 27.7 ± 0.5 kcal/mol
- C=CNC(=O)NC: activation energy 59.4 ± 0.5 kcal/mol; reaction energy -19.7 ± 0.5 kcal/mol
- C/C=N/C(=N)OC: activation energy 70.5 ± 0.5 kcal/mol; reaction energy -0.5 ± 0.5 kcal/mol
- C=CN.COC#N: activation energy 72.1 ± 0.5 kcal/mol; reaction energy 30.7 ± 0.5 kcal/mol


From CN[C@@H]1OP(C)[C@]1(F)CF
- CN/C=C(/F)CF.CP=O: activation energy 31.2 ± 0.7 kcal/mol; reaction energy 21.4 ± 0.7 kcal/mol
- C/P=C(\F)CF.CNC=O: activation energy 39.4 ± 0.7 kcal/mol; reaction energy 16.4 ± 0.7 kcal/mol
- C=P[C@](F)(CF)[C@@H](O)NC: activation energy 59.3 ± 0.7 kcal/mol; reaction energy 21.6 ± 0.7 kcal/mol
- CNC12OP1(C)=C2CF.F: activation energy 66.4 ± 0.7 kcal/mol; reaction energy 6.3 ± 0.7 kcal/mol


From CCC[Si]1(C)C=N1
- [C-]#[N+][SiH](C)CCC: activation energy 44.0 ± 0.5 kcal/mol; reaction energy -29.1 ± 0.5 kcal/mol
- CCC[SiH](C)C#N: activation energy 58.2 ± 2.1 kcal/mol; reaction energy -32.7 ± 0.5 kcal/mol
- C=[Si](C=N)CCC: activation energy 73.2 ± 0.5 kcal/mol; reaction energy 20.4 ± 0.5 kcal/mol


From COC(C)(C)/C=C(/C)N
- CC(=N)C=C(C)C.CO: activation energy 35.5 ± 0.6 kcal/mol; reaction energy 16.0 ± 0.6 kcal/mol
- C=O.CC(C)=CC(C)N: activation energy 53.3 ± 0.7 kcal/mol; reaction energy 19.5 ± 0.6 kcal/mol
- C.CO/C(C)=C/C(C)=N: activation energy 65.5 ± 0.6 kcal/mol; reaction energy 18.3 ± 0.6 kcal/mol
- CC(C)=C=C(C)N.CO: activation energy 79.6 ± 0.6 kcal/mol; reaction energy 33.2 ± 0.6 kcal/mol
- CC#CC(C)(C)OC.N: activation energy 115.7 ± 0.7 kcal/mol; reaction energy 33.7 ± 0.6 kcal/mol


From CCC(CCl)C(C)C
- C=C(CC)C(C)C.Cl: activation energy 58.1 ± 0.6 kcal/mol; reaction energy 17.0 ± 0.6 kcal/mol
- CCCC(Cl)C(C)C: activation energy 72.0 ± 0.6 kcal/mol; reaction energy -2.9 ± 0.6 kcal/mol


From CNC1(O)C=CC(=S)C1
- CN.O=C1C=CC(=S)C1: activation energy 38.1 ± 0.6 kcal/mol; reaction energy 8.1 ± 0.6 kcal/mol
- C/N=C1/C=CC(=S)C1.O: activation energy 43.5 ± 0.7 kcal/mol; reaction energy 5.4 ± 0.6 kcal/mol
- C=N.OC1=CCC(=S)C1: activation energy 58.9 ± 0.7 kcal/mol; reaction energy 23.2 ± 0.6 kcal/mol
- CNC1=CC=C(SO)C1: activation energy 62.8 ± 0.7 kcal/mol; reaction energy 11.0 ± 0.6 kcal/mol


From CCC1(O)NC=C(OC)O1
- CCC(=O)NCC(=O)OC: activation energy 13.8 ± 0.7 kcal/mol; reaction energy -39.3 ± 0.7 kcal/mol
- CCc1ncc(OC)o1.O: activation energy 43.7 ± 0.7 kcal/mol; reaction energy -4.7 ± 0.7 kcal/mol